Calculated reaction energies (electronic energies, gas phase; reactants and products apart; from a machine-learned potential, ±0.03 eV)

CC(C)CS.c1ccoc1
- CC(C)CSC1C=CCO1: energy change -0.13 eV
- CC(C)CSC1C=COC1: energy change -0.21 eV
- CC(C)CSC1CC=CO1: energy change -0.22 eV
- CC(C)[C@@H](S)[C@H]1C=CCO1: energy change -0.17 eV
- CC(C)Cc1ccco1.S: energy change -0.32 eV

C[C@@H](O)C(=O)[Si@](C)(N)CO
- C[C@H](C=O)O[Si@](C)(N)CO: energy change -1.21 eV
- C[C@@H](O)[Si@](C)(N)CO.[C-]#[O+]: energy change 0.25 eV
- C[C@H]1O[C@@]1(O)[Si@](C)(N)CO: energy change 0.65 eV
- C=O.CC(O)/C(O)=[Si](/C)N: energy change 2.49 eV
- CC=O.C[SiH](N)CO.[C-]#[O+]: energy change 0.99 eV
- C=CC(=O)[Si](C)(N)CO.O: energy change 0.70 eV
- C/C(O)=C(\O)[Si](C)(N)CO: energy change 0.11 eV
- CC=O.C[Si](N)(C=O)CO: energy change 1.04 eV

C=C1[C@@H](O)CN[C@]1(C)OC
- C=O.CC1=C(C)C(O)CN1: energy change 0.29 eV
- C=C1C(C)=NCC1O.CO: energy change 0.35 eV
- C=C1C=CNC1(C)OC.O: energy change 0.14 eV
- C=NC(C)(OC)/C(C)=C/O: energy change 0.57 eV
- CO[C@@]1(C)N2C[C@H](O)[C@]21C: energy change 1.24 eV